Calculated reaction path (gas phase, electronic energies; from a machine-learned potential, ±0.6 kcal/mol)

C=C(CC)P(C)O → CC/C(C)=[P+](\C)[O-] ([1,4] hydrogen shift)

Reactant (Å):
C -1.14 -1.26 -0.54
C -0.57 -0.17 -0.02
C 0.35 -0.19 1.18
C 0.45 -1.53 1.90
P -0.95 1.49 -0.67
C 0.75 2.00 -1.14
O -1.61 1.15 -2.13
H -1.82 -1.20 -1.37
H -0.96 -2.25 -0.13
H 1.35 0.12 0.85
H 0.02 0.58 1.88
H 1.13 -1.45 2.75
H -0.52 -1.85 2.26
H 0.84 -2.31 1.24
H 0.68 2.92 -1.72
H 1.33 2.20 -0.24
H 1.25 1.23 -1.72
H -1.08 0.53 -2.65

Transition state (Å), 46.9 kcal/mol above it:
C -1.20 -1.05 -0.73
C -0.56 -0.01 -0.02
C 0.42 -0.21 1.10
C 0.46 -1.60 1.70
P -0.93 1.53 -0.81
C 0.78 2.16 -1.04
O -1.49 0.96 -2.14
H -2.28 -0.97 -0.86
H -0.89 -2.07 -0.54
H 1.41 0.08 0.73
H 0.18 0.53 1.87
H 1.15 -1.62 2.54
H -0.52 -1.91 2.06
H 0.80 -2.34 0.98
H 0.73 3.08 -1.62
H 1.21 2.39 -0.06
H 1.40 1.44 -1.56
H -1.16 -0.40 -1.86

Product (Å), at 1.7 kcal/mol:
C -1.88 -0.93 -0.26
C -0.67 -0.04 -0.13
C 0.09 -0.08 1.17
C 0.83 -1.39 1.38
P -0.25 0.89 -1.42
C 1.20 1.94 -1.24
O -0.91 0.97 -2.73
H -2.60 -0.69 0.53
H -1.61 -1.98 -0.16
H 0.79 0.75 1.24
H -0.63 0.06 1.98
H 1.33 -1.41 2.35
H 0.16 -2.24 1.34
H 1.59 -1.53 0.60
H 0.89 2.97 -1.43
H 1.65 1.86 -0.26
H 1.92 1.66 -2.00
H -2.38 -0.80 -1.22

Changing bonds at start, saddle and product (Å; atoms numbered as listed): O7–H18 0.96, 1.43, 2.75; C1–H18 2.77, 1.31, 1.09


CN1COC(=C=O)S1 → C=NCOC(=S)C=O

Reactant (Å):
C 0.18 -0.67 -1.45
N 0.53 0.62 -0.86
C -0.61 1.31 -0.29
O -0.91 0.78 1.04
C 0.21 0.10 1.48
C 0.12 -0.99 2.22
O 0.14 -1.85 3.01
S 1.59 0.49 0.48
H -0.53 -0.50 -2.26
H 1.08 -1.12 -1.86
H -0.26 -1.36 -0.72
H -1.49 1.15 -0.91
H -0.38 2.36 -0.17

Transition state (Å), 36.3 kcal/mol above it:
C 0.02 -0.72 -1.19
N 0.46 0.57 -1.17
C -0.47 1.41 -0.52
O -0.79 0.87 0.87
C 0.29 0.30 1.41
C 0.14 -1.14 1.51
O 0.07 -2.10 2.17
S 1.81 0.79 1.10
H -1.07 -0.87 -1.25
H 0.60 -1.40 -1.80
H 0.15 -1.19 -0.01
H -1.46 1.39 -0.98
H -0.09 2.42 -0.41

Product (Å), at -15.2 kcal/mol:
C -0.18 0.40 -2.70
N 0.30 0.24 -1.53
C -0.51 0.74 -0.45
O -0.51 -0.22 0.60
C 0.50 -0.20 1.48
C 0.29 -1.37 2.43
O 1.01 -1.60 3.36
S 1.73 0.84 1.59
H -1.15 0.86 -2.90
H 0.41 0.06 -3.55
H -0.58 -1.99 2.18
H -1.56 0.87 -0.71
H -0.08 1.68 -0.09

Changing bonds at start, saddle and product (Å; atoms numbered as listed): C1–H11 1.09, 1.29, 5.45; N2–S8 1.72, 2.66, 3.49; C6–H11 2.99, 1.52, 1.10


C=C(C)C(=C)C(C)F → CC1=C(C(C)F)CC1 (ring closure (ring of 4))

Reactant (Å):
C -1.44 -0.46 -1.60
C -0.50 -0.73 -0.68
C 0.60 -1.71 -0.95
C -0.52 -0.06 0.64
C -1.64 0.05 1.36
C 0.79 0.50 1.13
C 1.28 1.64 0.27
F 0.65 0.97 2.43
H -1.45 -0.97 -2.55
H -2.21 0.28 -1.42
H 1.58 -1.23 -0.96
H 0.46 -2.20 -1.91
H 0.63 -2.48 -0.17
H -1.64 0.55 2.32
H -2.57 -0.38 1.01
H 1.53 -0.29 1.17
H 2.22 2.03 0.66
H 0.54 2.44 0.26
H 1.43 1.31 -0.76

Transition state (Å), 42.6 kcal/mol above it:
C -0.91 -1.38 -1.23
C 0.16 -1.00 -0.35
C 1.52 -1.61 -0.33
C -0.40 -0.03 0.44
C -1.81 -0.23 0.35
C 0.29 1.10 1.13
C 0.41 2.34 0.26
F -0.41 1.46 2.28
H -1.34 -0.63 -1.87
H -1.03 -2.41 -1.56
H 1.46 -2.66 -0.61
H 1.98 -1.54 0.65
H 2.18 -1.13 -1.05
H -2.21 -1.17 0.69
H -2.52 0.60 0.36
H 1.28 0.78 1.45
H -0.58 2.66 -0.08
H 1.02 2.11 -0.61
H 0.87 3.15 0.82

Product (Å), at 5.2 kcal/mol:
C -1.05 -1.27 -1.17
C 0.27 -0.99 -0.49
C 1.61 -1.59 -0.66
C -0.24 -0.01 0.28
C -1.64 -0.14 -0.27
C 0.34 0.90 1.30
C 0.19 2.36 0.95
F -0.33 0.69 2.52
H -1.07 -1.06 -2.24
H -1.46 -2.26 -1.00
H 1.59 -2.66 -0.43
H 2.36 -1.12 -0.03
H 1.94 -1.50 -1.70
H -2.40 -0.47 0.44
H -2.01 0.72 -0.83
H 1.38 0.64 1.48
H -0.85 2.60 0.76
H 0.77 2.58 0.05
H 0.55 2.99 1.76

Bond lengths, start to saddle to product (Å; atoms in order): C1–C5 3.01, 2.15, 1.56